Easiest reactions found, calculated (electronic energies, gas phase; relative to separate molecules; products apart, ions in contact; ±0.6 kcal/mol)

**C=C(C)C(N)SCC**

| product | barrier (kcal/mol) | reaction energy (kcal/mol) | kind |
|---|---|---|---|
| CC(C)=CN.CC=S | 35 | 17 |  |
| C=C(C)C=N.CCS | 43 | 14 |  |
| C=C(C)C([S-])[NH2+]CC | 70 | 21 | [1,3] shift of a group |
| CCSC1NC1(C)C | 74 | 8 |  |
| C[C@@H]1CCCS[C@@H]1N | 101 | -20 |  |

* * *

**CC(=O)CS.[CH2-][S+](C)C**

| product | barrier (kcal/mol) | reaction energy (kcal/mol) | kind |
|---|---|---|---|
| CC(=O)C[S-].C[S+](C)C | -2 | -20 | hydrogen transfer between molecules |
| C[S+](C)CC(C)([O-])CS | -1 | -18 | addition |
| [CH2-][S+](C)COC(C)CS | 64 | 1 | addition |

* * *

**CB1CNC1**

| product | barrier (kcal/mol) | reaction energy (kcal/mol) | kind |
|---|---|---|---|
| C[BH-]1C=[NH+]C1 | 16 | 6 | [1,2] hydrogen shift |
| C=BCNC | 57 | 18 |  |